Calculated reactions, lowest barriers found (gas phase, electronic energies; reactants and products apart; closed-shell steps only; from a machine-learned potential)

{
  "reactant": "N#CC(=O)C1=N[Si]1(N)S",
  "reactions_kj_mol": [
    {
      "product": "N#CC(O)=C=N[Si](N)=S",
      "barrier": 81,
      "reaction_energy": -63,
      "error": 3
    }
  ]
}
{
  "reactant": "CC1CN(C)NCO1",
  "reactions_kj_mol": [
    {
      "product": "C=NN(C)CC(C)O",
      "barrier": 279,
      "reaction_energy": 31,
      "error": 2
    },
    {
      "product": "C=NCC(C)OCN",
      "barrier": 324,
      "reaction_energy": -18,
      "error": 2
    },
    {
      "product": "C=CCN(C)NCO",
      "barrier": 329,
      "reaction_energy": 84,
      "error": 2
    },
    {
      "product": "C/C=C/N(C)NCO",
      "barrier": 375,
      "reaction_energy": 53,
      "error": 2
    },
    {
      "product": "CC1CN(C)[NH2+][CH-]O1",
      "barrier": 375,
      "reaction_energy": 271,
      "error": 2,
      "type": "[1,2] hydrogen shift"
    }
  ]
}
{
  "reactant": "CNCC1=CC1.O=c1ccc(=O)so1",
  "reactions_kj_mol": [
    {
      "product": "CN/C=C1/C[C@H]1[C@@H]1CC(=O)OSC1=O",
      "barrier": 100,
      "reaction_energy": -191,
      "error": 4,
      "type": "addition"
    },
    {
      "product": "C=CC(=O)OSC(=O)N(C)CC1=CC1",
      "barrier": 231,
      "reaction_energy": -89,
      "error": 4
    }
  ]
}
{
  "reactant": "CNPC(C)=O.N/C=C(\\Cl)CS",
  "reactions_kj_mol": [
    {
      "product": "CN/P=C(\\C)O.N=CC(Cl)CS",
      "barrier": 123,
      "reaction_energy": 47,
      "error": 4
    },
    {
      "product": "CNP[C@](C)(O)[C@](Cl)(C=N)CS",
      "barrier": 147,
      "reaction_energy": -32,
      "error": 4,
      "type": "addition"
    },
    {
      "product": "CNPC(C)(O)N/C=C(\\Cl)CS",
      "barrier": 168,
      "reaction_energy": -31,
      "error": 4,
      "type": "addition"
    }
  ]
}
{
  "reactant": "C[C@H]1NO[C@@H](N)O1",
  "reactions_kj_mol": [
    {
      "product": "CNC=O.NC=O",
      "barrier": 228,
      "reaction_energy": -169,
      "error": 2
    },
    {
      "product": "CC(O)NOC=N",
      "barrier": 240,
      "reaction_energy": 27,
      "error": 2
    },
    {
      "product": "CC(NO)OC=N",
      "barrier": 249,
      "reaction_energy": 27,
      "error": 2
    }
  ]
}
{
  "reactant": "C=C(N(C)C)C(C)(CC)ON",
  "reactions_kj_mol": [
    {
      "product": "CC[C@]1(C)ON[C@@]1(C)N(C)C",
      "barrier": 246,
      "reaction_energy": 1,
      "error": 3
    },
    {
      "product": "C=C(N(C)C)C(O)(CC)CN",
      "barrier": 359,
      "reaction_energy": -151,
      "error": 9
    }
  ]
}
{
  "reactant": "C=C[SiH](S)C(=C)COC",
  "reactions_kj_mol": [
    {
      "product": "C=C[SiH](S)C(=C)C.C=O",
      "barrier": 202,
      "reaction_energy": 34,
      "error": 3,
      "type": "loss of formaldehyde"
    },
    {
      "product": "C=C.C=C(COC)[SiH]=S",
      "barrier": 206,
      "reaction_energy": 99,
      "error": 3,
      "type": "loss of ethylene"
    },
    {
      "product": "C=CCOC.C=C[SiH]=S",
      "barrier": 207,
      "reaction_energy": 105,
      "error": 3
    },
    {
      "product": "C=C[Si@H]1S[C@@]1(C)COC",
      "barrier": 224,
      "reaction_energy": 17,
      "error": 3
    },
    {
      "product": "C=C(COC)[Si@H]1S[C@@H]1C",
      "barrier": 240,
      "reaction_energy": 15,
      "error": 3
    },
    {
      "product": "C=C.C=C(COC)[Si-]=[SH+]",
      "barrier": 294,
      "reaction_energy": 158,
      "error": 3,
      "type": "loss of ethylene"
    }
  ]
}
{
  "reactant": "O=C1C[C@H](S)[C@H]2CP12",
  "reactions_kj_mol": [
    {
      "product": "C=C(O)P1CC1C=S",
      "barrier": 221,
      "reaction_energy": 104,
      "error": 2
    },
    {
      "product": "O=C1C[C@@H]2S[C@@H]2CP1",
      "barrier": 235,
      "reaction_energy": 2,
      "error": 2
    },
    {
      "product": "O=C1CC=CCP1S",
      "barrier": 237,
      "reaction_energy": -49,
      "error": 2
    },
    {
      "product": "O=C1C[C@H]2C[C@H]2P1S",
      "barrier": 300,
      "reaction_energy": -22,
      "error": 3
    },
    {
      "product": "OC1=C[C@H](S)[C@H]2CP12",
      "barrier": 306,
      "reaction_energy": 35,
      "error": 2,
      "type": "[1,3] hydrogen shift"
    },
    {
      "product": "O=CC[C@H](S)[C@H]1C=P1",
      "barrier": 320,
      "reaction_energy": 149,
      "error": 3
    }
  ]
}